Computed barriers and reaction energies (gas phase, no zero-point energy; reactants and products apart; closed-shell steps only)

C/[CH:1]=N/[CH:2](N)F.C=NSC[C:4]#[CH:3]>>C=NSC[C:4]([CH:1](C)/N=[C:2](/N)F)=[CH2:3]
broken C2-H5; formed C1-C4, H5-C3
activation energy 35 ± 1 kcal/mol; reaction energy -46 ± 1 kcal/mol


CN1C[CH:3]([CH3:4])[CH2:2]C=[C:1]1C>>CN(C[CH:3]=[CH2:4])[CH:1](C)C=[CH2:2]
broken C2-C3, C4-H5; formed C1-H5
activation energy 78 ± 1 kcal/mol; reaction energy 31 ± 1 kcal/mol

CC1=[CH:1]C[CH:2](C)[CH2:3][N:4]1C>>C/C([CH2:1]C[C:2](C)=[CH2:3])=[N:4]\C
broken C2-H5, C3-N4; formed C1-H5
activation energy 82 ± 1 kcal/mol; reaction energy 12 ± 1 kcal/mol

CC1=C[CH2:1]C(C)[CH2:2][N:3]1C>>CC(/C=[CH:1]\C(C)[CH3:2])=[N:3]\C
broken C1-H4, C2-N3; formed C2-H4
activation energy 93 ± 2 kcal/mol; reaction energy 14 ± 1 kcal/mol

CC1=C[CH2:1][CH:2]([CH3:3])CN1C>>CC1=C[CH:1]=[CH:2]CN1C.[CH4:3]
broken C1-H4, C2-C3; formed C3-H4
activation energy 97 ± 2 kcal/mol; reaction energy 18 ± 1 kcal/mol

CC1CC=[C:1](C)[N:3](C)[CH2:2]1>>CC(C/C=[CH:1]/C)/[CH:2]=[N:3]/C
broken C1-N3, C2-H4; formed C1-H4
activation energy 103 ± 2 kcal/mol; reaction energy 15 ± 1 kcal/mol

CC1C[CH:2]=[C:1](C)[N:3](C)C1>>CC1C/[C:2](=[CH:1]/C)[N:3](C)C1
broken C1-N3, C2-H4; formed C1-H4, C2-N3
activation energy 114 ± 2 kcal/mol; reaction energy 5 ± 1 kcal/mol


C/C(=[CH:1]/Br)[C:2]1(F)[CH2:3][CH2:4]1>>C/C([CH2:1]Br)=[C:2](\F)[CH:4]=[CH2:3]
broken C2-C3, C4-H5; formed C1-H5
activation energy 55 ± 2 kcal/mol; reaction energy -15 ± 1 kcal/mol


C/[C:1](Cl)=C(/CN)[OH:2]>>C[CH:1](Cl)C(CN)=[O:2]
broken O2-H3; formed C1-H3
activation energy 63 ± 1 kcal/mol; reaction energy -7 ± 1 kcal/mol

NC/C(=C(\Cl)[CH3:1])[OH:2]>>NCC(C(Cl)=[CH2:1])=[O:2].[H:3][H:4]
broken C1-H3, O2-H4; formed H3-H4
activation energy 70 ± 1 kcal/mol; reaction energy 31 ± 1 kcal/mol

NC/C(O)=[C:2](/[CH3:1])[Cl:3]>>NCC(O)=[C:2]=[CH2:1].[ClH:3]
broken C1-H4, C2-Cl3; formed Cl3-H4
activation energy 71 ± 1 kcal/mol; reaction energy 36 ± 1 kcal/mol

C/[C:1](Cl)=[C:2](\O)C[NH2:3]>>C[C@H:1](Cl)[C@@:2]1(O)C[NH:3]1
broken N3-H4; formed C1-H4, C2-N3
activation energy 81 ± 1 kcal/mol; reaction energy 12 ± 1 kcal/mol

C/C(Cl)=[C:1](\[OH:2])[CH2:3]N>>CC(Cl)=[C:1]=[CH:3]N.[OH2:2]
broken C1-O2, C3-H4; formed O2-H4
activation energy 89 ± 1 kcal/mol; reaction energy 29 ± 1 kcal/mol

C/C(Cl)=[C:1](\[OH:2])[CH2:3]N>>CC(Cl)=[C:1]=[O:2].N[CH3:3]
broken C1-C3, O2-H4; formed C3-H4
activation energy 98 ± 1 kcal/mol; reaction energy 30 ± 1 kcal/mol